Computed activation energies (electronic energies, gas phase; relative to separate molecules; closed-shell steps only)

From CCC(O)c1cscn1

| product | barrier (kcal/mol) |
|---|---|
| C=C.O/C=C1/CSC=N1 | 65.3 ± 0.6 |
| CCC(=O)C1CSC=N1 | 73.4 ± 0.6 |
| C/C=C\c1cscn1.O | 73.7 ± 0.6 |
| CCC=O.c1cscn1 | 89.2 ± 0.7 |
| O[C@@H]1CC[C@@H]2SCN=C12 | 89.6 ± 0.6 |
| CC.O=Cc1cscn1 | 91.5 ± 0.7 |
| C=N/C(C=S)=C(/O)CC | 91.7 ± 0.6 |


From CN[SiH2]OC=N

| product | barrier (kcal/mol) |
|---|---|
| C=N.CN[SiH]=O | 65.8 ± 0.4 |
| C#N.CN[SiH2]O | 67.2 ± 0.4 |
| CN[SiH3].N=C=O | 67.6 ± 0.5 |
| CN[SiH2]O.[C-]#[NH+] | 70.6 ± 0.4 |
| CN=[SiH2].N=CO | 77.7 ± 0.4 |


From Cl[C@@H]1N[C@@H]2CN12.OCC(O)CO

| product | barrier (kcal/mol) |
|---|---|
| CC1N=CN1.Cl.O=CC(O)CO | 43.5 ± 0.9 |